Halogen transfer, calculated reaction energy and barrier (gas phase, electronic energies; relative to the pair in contact; products in contact; closed-shell steps only; from a machine-learned potential)

(reaction energy, barrier; kcal/mol)
ClC/C=C/C1CC1.O=[N+]=O | O=[N+]([O-])Cl.[CH2+]/C=C/C1CC1 | -13.6 ± 0.7 | 0.9 ± 0.7
C=C/C=C/CCl.C=[O+]C | C=C[CH+]C=C.COCCl | -0.3 ± 0.6 | 1.6 ± 0.6
CC#[O+].NC/C=C/CCl | CC(=O)Cl.[CH2+]/C=C/CN | 0.6 ± 0.6 | 4.3 ± 0.6
CC#[O+].CS/C=C/CCl | C=C/C=[S+]/C.CC(=O)Cl | -18.1 ± 0.6 | 4.6 ± 0.6
CC#[O+].OCC/C=C/CCl | CC(=O)Cl.[CH2+]/C=C/CCO | -0.2 ± 0.7 | 7.3 ± 0.7
CC#[O+].Cl/C=C/CCl | CC(=O)Cl.[CH2+]/C=C/Cl | 7.2 ± 0.6 | 7.8 ± 0.6
C=[OH+].FC(F)/C=C\CCl | F[CH+]/C=C\CCl.OCF | 12.2 ± 0.6 | 16.1 ± 0.6
C=[O+]C.FC(F)/C=C\CCl | COCF.F[CH+]/C=C\CCl | 13.1 ± 0.7 | 17.2 ± 0.7
ClC/C=C/c1ccco1.[Br-] | C=C[CH-]c1ccco1.ClBr | 39.6 ± 2.1 | 51.6 ± 2.2
ClC/C=C/c1ccccc1.[Br-] | C=C[CH-]c1ccccc1.ClBr | 40.1 ± 2.1 | 54.2 ± 2.1
F/C=C\CCl.[Br-] | ClBr.[CH2-]/C=C\F | 41.8 ± 2.0 | 55.9 ± 2.0
NC/C=C/CCl.[Br-] | ClBr.[CH2-]/C=C/CN | 44.5 ± 2.1 | 60.9 ± 2.1